NCc1ccc(F)cc1 with 7 partners: lowest calculated barriers found (gas phase, no zero-point energy; reactants and products apart; closed-shell steps only; from a machine-learned potential)

cyclopentadiene: NC[C@]12C=CC(F)=C[C@H]1[C@@H]1C=C[C@H]2C1, barrier 32.3 ± 1.0 kcal/mol, ΔE +3.9 ± 1.0 kcal/mol
hydroxyborane: NCC1(BO)C=CC(F)=CC1, barrier 35.6 ± 0.8 kcal/mol, ΔE +1.4 ± 0.8 kcal/mol
hydroxylamine: F.NCc1ccc([NH2+][O-])cc1, barrier 37.6 ± 0.8 kcal/mol, ΔE +15.2 ± 0.8 kcal/mol
1,3-butadiene: NCC1=CC=C(F)[C@H]2CC=CC[C@@H]12, barrier 40.0 ± 1.0 kcal/mol, ΔE -10.0 ± 0.9 kcal/mol
N,N-dimethylvinylamine: C[C@H]([C@H]1C=C(F)C=C/C1=C\N)N(C)C, barrier 43.4 ± 2.3 kcal/mol, ΔE +5.5 ± 1.0 kcal/mol
hydrogen cyanide: NC[C@@]12C=C[C@@](F)(C=C1)C=N2, barrier 43.8 ± 0.8 kcal/mol, ΔE +20.9 ± 0.8 kcal/mol
isoprene: C/C=C(\C)Cc1cc(F)ccc1CN, barrier 76.1 ± 1.0 kcal/mol, ΔE -23.0 ± 1.0 kcal/mol